Calculated reactions, lowest barriers found (gas phase, electronic energies; products apart; from a machine-learned potential, ±2 kJ/mol)

Reactions of CB(CO)O/C=N/Cl

| product | reaction energy (kJ/mol) | barrier (kJ/mol) |
|---|---|---|
| CB1COC(NCl)O1 | -48 | 175 |
| C.Cl/N=C/OB1CO1 | +51 | 218 |